Easiest reactions found, calculated (gas phase, no zero-point energy; reactants and products apart; ±0.5 kcal/mol)

From B.c1ccccc1
1. BC1C=CC=CC1; activation energy 12 kcal/mol, ΔE = 0 kcal/mol  (addition)
2. Bc1ccccc1.[H][H]; activation energy 13 kcal/mol, ΔE = -4 kcal/mol
3. BC1C=CCC=C1; activation energy 38 kcal/mol, ΔE = 1 kcal/mol  (addition)